Ring closure (ring of 4): 6 computed examples (electronic energies, gas phase; closed-shell steps only; machine-learned potential, ±0.5 kcal/mol)

barrier, reaction energy in kcal/mol
BCC(=C)N=C → BCC1=NCC1: 37.7, 1.2
C=C(C)C(=N)BC → CBC1=C(C)CN1: 48.6, 12.0
C=CC=C=C=N → N=C=C1C=CC1: 38.2, 0.6
C=CC(=C)C1CCO1 → C1=C(C2CCO2)CC1: 48.1, 10.5
C=C/C(=C\[SiH2]C)NN → C[SiH2]C1CC=C1NN: 45.2, 10.3
O=C(/C=C/F)CO → OCC1=CC(F)O1: 46.7, 25.7